Isomers, calculated energies in kcal/mol (gas phase, electronic energies; best shapes found; ±0.6 kcal/mol)

CCC(C)/C(Cl)=C/C=N < C[C@@H]1CC[C@@]1(Cl)CC=N < CC[C@@H]1C[C@@]1(Cl)/C=C/N < CC[C@@H](C)[C@]1(Cl)C=CN1
0, 6, 13, 21

N#CC(C=N)NC(=S)CS < N#CC1CNS/C(=C/S)N1 < N#C/C=C/NS/C(N)=C/S < N=C1C2CN1S/C(=C/S)N2 < C=NS/C(=C/S)NC=C=N
0, 7, 10, 34, 51

CCC1C=C(C)OC1 < C=C1CC(CC)CO1 < C=C=CC(CC)CO
0, 2, 28

CN[C@@]1(O)N[C@@H]1C(N)=O < CNC(=O)/C=C(/N)ON ≈ C=C(N)ONC(=O)NC < CNC1(O)C=C(N)ON1 < C/N=C(O)/C=C(/N)ON < CNC(O)(C=C=N)NO
0, 26, 26, 37, 43, 57